Calculated reaction energies (gas phase, electronic energies; reactants and products apart; closed-shell steps only; from a machine-learned potential, ±0.6 kcal/mol)

Reactions of C/[O+]=[Si-]/O.C=C(C)CC
  C=C(CC)CC.O[Si-]=[OH+]   ΔE -13 kcal/mol

Reactions of N=C/C(=C(/N)Cl)C(O)CCO
  N=C/C(=C\CCO)C(=N)Cl.O   ΔE +10 kcal/mol
  N=C[C@H](C(=N)Cl)[C@H](O)CCO   ΔE +1 kcal/mol
  CCO.N=C/C(C=O)=C(/N)Cl   ΔE +8 kcal/mol

Reactions of C=CC(C)(N=C)C1=NC1
  C#N.C/C=C(/C)C1=NC1   ΔE -6 kcal/mol
  C=CC1(C)N=CCC1=N   ΔE -48 kcal/mol
  C=N[C@]1(C)[C@H](C)[C@]12C=N2   ΔE +16 kcal/mol
  C#C.C/N=C(/C)C1=NC1   ΔE +35 kcal/mol
  C=C[C@]1(C)N(C)[C@]12C=N2   ΔE +21 kcal/mol
  C[C@H]1C=N[C@@]1(C)C1=NC1   ΔE -3 kcal/mol